Computed barriers for different R in [R]CCCl with silane (electronic energies, gas phase; reactants and products apart; closed-shell steps only; lowest routes found; ±2 kJ/mol)

R = methyl: CCCCl.[SiH4] → CC([SiH3])CCl.[H][H]

| R | barrier relative to R = H (kJ/mol) | reaction energy (kJ/mol) |
|---|---|---|
| 2-hydroxyethyl | -24 | 36 |
| trifluoromethyl | 0 | 34 |
| H | 0 | 29 |
| methyl | 2 | 31 |
| isopropyl | 4 | 35 |
(R = H: 337 kJ/mol)